Calculated reaction energies (electronic energies, gas phase; reactants and products apart; ±0.6 kcal/mol)

reaction, reaction energy (kcal/mol)
CC1(OCS)CCCO1 >> C=S.CC1(O)CCCO1  16.6
CC1(OCS)CCCO1 >> CC1=CCCO1.OCS  19.5
CC1(OCS)CCCO1 >> C=C1CCCO1.OCS  21.1
CC1(OCS)CCCO1 >> C/C(=C/CCO)OCS  18.4
CC1(OCS)CCCO1 >> C=CCC(C)(O)OCS  8.8
C=C1CCO1.SNC1=CC2=NC=NN12 >> C[C@@]1([C@@H]2C3=NC=NN3/C2=N\S)CCO1  -55.8
C=C1CCO1.SNC1=CC2=NC=NN12 >> C=C=CCO.[S-]NC1=[N+]2N=CN=C2C1  -4.2